Addition: 6 computed examples (gas phase, no zero-point energy; relative to separate molecules; closed-shell steps only)

barrier, reaction energy in kJ/mol
C#CC(S)CC.CC(=S)N(C)C → CCC(S)=C=CC(C)(S)N(C)C: 147 ± 4, -28 ± 4
NCC[SiH3].O=Cc1ccco1 → O=CC1=CC(NCC[SiH3])CO1: 280 ± 3, 6 ± 3
COC=C(O)O.C[Si](C)(C)C#N → COC(C(=N)[Si](C)(C)C)C(=O)O: 83 ± 4, -79 ± 4
FCC#CN=S.SC1C=NC1 → FCC#C/N=[SH]/SC1C=NC1: 75 ± 9, -45 ± 9
C#CS/C=C/C.O=CSC#CBr → C#CS[C@H](C=C)[C@@H](O)SC#CBr: 149 ± 4, -37 ± 4
CC#CCCF.OCN1CSC1 → C/C(=C\CCF)OCN1CSC1: 224 ± 4, -103 ± 4